Lowest calculated barriers found (gas phase, no zero-point energy; reactants and products apart; machine-learned potential)

C#C[C@]1(Cl)CCSC[C@H]1C
→ C#CC1=CCSCC1C.Cl: Ea = 52 ± 1 kcal/mol; ΔE +15 ± 1 kcal/mol
→ C=C=C(Cl)CCSCC=C: Ea = 67 ± 1 kcal/mol; ΔE +24 ± 1 kcal/mol
→ C#C[C@](Cl)(CC)[C@H](C)C=S: Ea = 81 ± 2 kcal/mol; ΔE +20 ± 1 kcal/mol
→ C#C[C@](Cl)(C=C)[C@H](C)CS: Ea = 83 ± 1 kcal/mol; ΔE +23 ± 1 kcal/mol
→ C=C1[C@@]2(C)CSCC[C@@]12Cl: Ea = 105 ± 1 kcal/mol; ΔE +6 ± 1 kcal/mol


C=NCOCC.S/C=N/OCCl
→ CCO/C=N\CC(S)NOCCl: Ea = 41 ± 1 kcal/mol; ΔE -25 ± 1 kcal/mol


COC#CC(N)(O)F
→ COC#CC(N)=O.F: Ea = 23 ± 1 kcal/mol; ΔE -6 ± 1 kcal/mol
→ COC#CC(=N)O.F: Ea = 36 ± 1 kcal/mol; ΔE +5 ± 1 kcal/mol
→ COC#CC(=O)F.N: Ea = 38 ± 1 kcal/mol; ΔE +2 ± 1 kcal/mol
→ COC1=[C-]C(O)(F)[NH2+]1: Ea = 43 ± 1 kcal/mol; ΔE +37 ± 1 kcal/mol
→ COC(O)=C=C(N)F: Ea = 52 ± 1 kcal/mol; ΔE -8 ± 1 kcal/mol
→ C#COC.NC(=O)F: Ea = 59 ± 1 kcal/mol; ΔE -5 ± 1 kcal/mol
→ COC#CC(=N)F.O: Ea = 61 ± 1 kcal/mol; ΔE +12 ± 1 kcal/mol